Partners for C#CC/C=N/C: lowest calculated barriers found (gas phase, no zero-point energy; relative to separate molecules; machine-learned potential, ±2 kJ/mol)

- phosphaethene → C#C/C=C/N(C)PC (barrier 67 kJ/mol, reaction energy -149 kJ/mol)
- hydrogen fluoride → C#CCC(F)NC (barrier 124 kJ/mol, reaction energy -61 kJ/mol)
- hydrogen bromide → C=C(Br)C/C=N/C (barrier 145 kJ/mol, reaction energy -136 kJ/mol)
- water → C#CCC(O)NC (barrier 190 kJ/mol, reaction energy -50 kJ/mol)
- phosphine → C=C(P)C/C=N/C (barrier 202 kJ/mol, reaction energy -156 kJ/mol)